Computed reactions, easiest found (electronic energies, gas phase; reactants and products apart; closed-shell steps only)

N#CC(=O)C1CC1
* N#CC1=CCCO1, energy change -5.2 ± 0.5 kcal/mol; Ea = 53.1 ± 0.5 kcal/mol
* C/C=C/C(=O)C#N, energy change -8.4 ± 0.5 kcal/mol; Ea = 60.0 ± 2.1 kcal/mol
* C=C/C=C(\O)C#N, energy change -1.2 ± 0.5 kcal/mol; Ea = 63.0 ± 2.1 kcal/mol
* C=CCN=C=C=O, energy change 45.2 ± 0.5 kcal/mol; Ea = 71.2 ± 0.5 kcal/mol
* C=CCC#N.[C-]#[O+], energy change -5.6 ± 0.5 kcal/mol; Ea = 72.3 ± 0.5 kcal/mol
* N#CC(O)=C1CC1, energy change 19.4 ± 0.5 kcal/mol; Ea = 76.4 ± 0.5 kcal/mol
* C=C.N#CC=C=O, energy change 19.9 ± 0.5 kcal/mol; Ea = 88.7 ± 0.5 kcal/mol
* N=C1C(=O)[C@@H]2C[C@H]12, energy change 17.1 ± 0.5 kcal/mol; Ea = 101.5 ± 0.5 kcal/mol

---

N/N=C/SNCCl
* C=NS/C=N/N.Cl, energy change 15.3 ± 0.5 kcal/mol; Ea = 35.0 ± 0.5 kcal/mol
* N=CCl.NNC=S, energy change -1.1 ± 0.5 kcal/mol; Ea = 44.3 ± 0.5 kcal/mol

---

C=CO/C(C)=C(\C)N=O
* C=C(N=O)[C@@]1(C)O[C@H]1C, energy change 6.4 ± 2.1 kcal/mol; Ea = 50.1 ± 0.6 kcal/mol
* C#C.CC(=O)C(C)N=O, energy change 28.3 ± 0.6 kcal/mol; Ea = 62.8 ± 0.7 kcal/mol
* C=C.C=C(N=O)C(C)=O, energy change 16.1 ± 0.6 kcal/mol; Ea = 69.6 ± 0.6 kcal/mol
* CC1=C(N=O)CC(C)O1, energy change -24.5 ± 0.6 kcal/mol; Ea = 90.0 ± 0.8 kcal/mol

---

CC1(CS)CNC1(C)C
* CNC(C)(C)/C(C)=C/S, energy change -0.5 ± 0.6 kcal/mol; Ea = 70.2 ± 0.6 kcal/mol
* C=S.CC1CNC1(C)C, energy change 28.4 ± 0.6 kcal/mol; Ea = 80.7 ± 0.6 kcal/mol
* CC(C)=C(C)CSCN, energy change -5.8 ± 0.7 kcal/mol; Ea = 86.1 ± 2.2 kcal/mol
* C=C(CS)CNC(C)C, energy change 0.5 ± 0.6 kcal/mol; Ea = 97.2 ± 0.6 kcal/mol

---

CC#CC(C)C1=CC1=O
* C#CC(C)C#CC.[C-]#[O+], energy change -4.1 ± 0.4 kcal/mol; Ea = 36.4 ± 0.4 kcal/mol
* CC#C/C(C)=C\C=C=O, energy change -29.2 ± 0.4 kcal/mol; Ea = 41.8 ± 0.4 kcal/mol
* C=C=C1[C@@H](C)[C@]12CC2=O, energy change 21.6 ± 0.4 kcal/mol; Ea = 55.0 ± 0.4 kcal/mol
* CC1=CC1(C)C1=CC1=O, energy change 14.6 ± 0.4 kcal/mol; Ea = 67.5 ± 0.4 kcal/mol
* CC=C=C(C)OC1=C=C1, energy change 46.8 ± 0.4 kcal/mol; Ea = 73.0 ± 0.4 kcal/mol

---

B[C@@](C)(C#C)[C@H](C)[C@H](C)Cl
* BC(C)(C#C)/C(C)=C\C.Cl, energy change 18.3 ± 0.7 kcal/mol; Ea = 55.6 ± 0.7 kcal/mol
* B[C@@](C)(C#C)[C@H](C)C=C.Cl, energy change 22.0 ± 0.7 kcal/mol; Ea = 55.9 ± 0.7 kcal/mol

---

CCC(C#N)(OC#N)SC
* C/C=C(/C#N)SC.N=C=O, energy change -16.0 ± 0.7 kcal/mol; Ea = 23.8 ± 0.7 kcal/mol
* CCC(=C=NN=C=O)SC, energy change 24.3 ± 0.7 kcal/mol; Ea = 35.1 ± 0.7 kcal/mol
* C=S.CCC(=C=N)OC#N, energy change 55.7 ± 0.7 kcal/mol; Ea = 59.8 ± 0.7 kcal/mol
* C=C.CSC(=C=N)OC#N, energy change 56.3 ± 0.7 kcal/mol; Ea = 73.0 ± 0.7 kcal/mol
* CCC1(C#N)OC(=N)CS1, energy change -22.1 ± 0.7 kcal/mol; Ea = 81.7 ± 0.7 kcal/mol

---

CSC(O)C=S.S=NC[C-]1C2O[S+]12
* CSC(O)C1S/S1=N/C[C-]1C2O[S+]12, energy change -20.3 ± 2.2 kcal/mol; Ea = 2.9 ± 2.2 kcal/mol

---

CC/C=C/[C@@]1(C)O[C@@H]1C
* CCC/C=C(/C)C(C)=O, energy change -22.1 ± 0.4 kcal/mol; Ea = 53.1 ± 0.4 kcal/mol

---

C=C(O)C#CC#CC
* CC1=C=C=C=C(O)C1, energy change 55.2 ± 0.4 kcal/mol; Ea = 71.9 ± 0.3 kcal/mol
* C=C1O/C1=C/C#CC, energy change 21.1 ± 0.3 kcal/mol; Ea = 74.3 ± 0.3 kcal/mol
* C=C=C=C=CC(=C)O, energy change 6.8 ± 0.3 kcal/mol; Ea = 81.5 ± 0.3 kcal/mol
* CC=C=C=C1C=C1O, energy change 37.0 ± 0.3 kcal/mol; Ea = 94.9 ± 0.3 kcal/mol

---

CB1CO1.CC1(C)NN1
* CB([O-])C[NH+]1NC1(C)C, energy change -21.9 ± 0.6 kcal/mol; Ea = 27.8 ± 0.7 kcal/mol
* COB(C)CC1(C)NN1, energy change -37.6 ± 0.6 kcal/mol; Ea = 44.0 ± 0.6 kcal/mol

---

C#CC(O)OCC
* C#CC=O.CCO, energy change 13.8 ± 0.3 kcal/mol; Ea = 46.0 ± 0.3 kcal/mol
* C=C=CO.CC=O, energy change 7.8 ± 0.3 kcal/mol; Ea = 47.6 ± 0.3 kcal/mol
* C#C.CCOC=O, energy change -1.2 ± 0.3 kcal/mol; Ea = 61.7 ± 0.3 kcal/mol
* C=C1OC1OCC, energy change 3.1 ± 0.3 kcal/mol; Ea = 77.8 ± 0.3 kcal/mol
* C=C1CCOC1O, energy change -32.9 ± 0.3 kcal/mol; Ea = 83.3 ± 2.0 kcal/mol